Isomers, calculated energies in kcal/mol (electronic energies, gas phase; best shapes found; machine-learned potential)

| isomer | energy |
|---|---|
| FC1(Cl)CCNO1 | 0.0 |
| C=CC(F)(Cl)ON | 15.0 ± 0.5 |
| NO/C(F)=C\CCl | 18.3 ± 0.5 |
| FC1(Cl)[CH-]C[NH2+]O1 | 64.1 ± 0.5 |

---

| isomer | energy |
|---|---|
| C=CC(OC/C=C/[N+](=O)[O-])OC(C)=O | 0.0 |
| C=CC(OC/C=C/ON=O)OC(C)=O | 1.3 ± 1.0 |
| C=CC(OCC=C=[N+]([O-])O)OC(C)=O | 38.2 ± 1.0 |

---

| isomer | energy |
|---|---|
| CC(C)[C@H]1S[C@@]1(C)N | 0.0 |
| C/C(N)=C\C(C)(C)S | 6.3 ± 0.6 |
| CC(C)=CC(C)(N)S | 8.6 ± 0.6 |
| CC(C)=CC(C)([NH3+])[S-] | 29.7 ± 0.6 |

---

| isomer | energy |
|---|---|
| CC(=N/C(C)[SiH3])/C(P)=C/N | 0.0 |
| C/C(=N/[C@H](C)[SiH3])[C@H](P)C=N | 4.2 ± 0.7 |
| C/C([SiH3])=N/[C@]1(C)[C@H](N)[C@H]1P | 14.8 ± 0.7 |

---

| isomer | energy |
|---|---|
| NC(=O)C1=CCCCCO1 | 0.0 |
| C=C1CCC(C(N)=O)OC1 | 0.4 ± 0.7 |
| C=CCOC1CCNC1=O | 14.9 ± 0.7 |
| C=CC1OCCCNC1=O | 16.5 ± 0.7 |
| C=CCOC(C=C)C(N)=O | 25.5 ± 0.7 |

---

| isomer | energy |
|---|---|
| CC(=O)O[C@H]1C=CO[C@H](F)CC1 | 0.0 |
| C=CC(F)OC/C=C/OC(C)=O | 22.9 ± 0.8 |
| C=CC(F)OC/C=C/OC(=C)O | 50.7 ± 0.8 |

---

| isomer | energy |
|---|---|
| C=C(N)C(=C)CC | 0.0 |
| C=CC(C)C(=C)N | 2.6 ± 0.5 |
| CC(=N)[C@H]1C[C@H]1C | 3.2 ± 0.5 |
| C=CC/C=C(\C)N | 4.0 ± 0.5 |
| C=C(N)[C@H]1C[C@H]1C | 7.7 ± 0.5 |
| C[C@@H]1[C@H]2[C@@H]1[C@]2(C)N | 33.2 ± 0.5 |
| [CH-]=C([NH3+])[C@H]1C[C@H]1C | 78.5 ± 0.5 |

---

| isomer | energy |
|---|---|
| C=C=C(CON)N(C)CC | 0.0 |
| C=C/C(CO[NH-])=[N+](\C)CC | 20.9 ± 2.1 |
| C=C/C(CO[NH-])=[N+](/C)CC | 23.9 ± 2.1 |

---

| isomer | energy |
|---|---|
| CS[C@H]1C=CO[C@@H](Br)CC1 | 0.0 |
| CSC1CC=C(Br)OCC1 | 1.2 ± 0.7 |
| C=CC(Br)OC/C=C/SC | 18.6 ± 0.7 |

---

| isomer | energy |
|---|---|
| CC(C)(F)[BH-](O)[N+]1=CONC1 | 0.0 |
| CC(C)(F)[BH2-]O[N+]1=CONC1 | 82.5 ± 0.8 |
| CC(C)(F)[BH2-][O+]1C2ONCN21 | 103.9 ± 0.8 |